Isomers, calculated energies in kcal/mol (electronic energies, gas phase; best shapes found; machine-learned potential, ±0.6 kcal/mol)

| isomer | energy |
|---|---|
| N=C(N)/C=C\C/C=N/O | 0.0 |
| NC1(N)[C@H]2C=C[C@@H]1NO2 | 10.7 |
| NC1(N)C=CCC1N=O | 12.9 |
| N[C@]12N[C@H]1CC[C@H]2N=O | 22.9 |

---

| isomer | energy |
|---|---|
| C[C@H]1C=CC[C@@H](F)C1=O | 0.0 |
| CC1=C(O)C(F)CC=C1 | 3.4 |
| CC(C=O)/C=C\C=C\F | 22.7 |
| C[C@H]1[C@H]2C=C[C@@H](F)[C@@]12O | 24.2 |
| C[C@H]1[C@H]2[C@@H]3C[C@@H](F)[C@@]21O3 | 74.4 |

---

| isomer | energy |
|---|---|
| C/N=C(\C)[SiH]1CCP1 | 0.0 |
| C=C[SiH](P)/C(C)=N/C | 6.1 |
| C/N=C(\C)[Si@H]1P[C@@H]1C | 7.5 |
| C=N[C@]1(C)[C@H](C)[Si@H]1P | 19.8 |
| C=N[C@]1(C)[C@@H](C)[Si@@H]1P | 20.2 |
| C=C/[Si](P)=C(\C)NC | 23.3 |

---

| isomer | energy |
|---|---|
| C=C1C=C(OC(C)=O)OC1 | 0.0 |
| C=C1OC(=O)C(C2CC2)O1 | 8.7 |
| CC(=O)OC(=O)C=C1CC1 | 9.1 |
| CC(=O)OC1(C=C=O)CC1 | 11.2 |
| C=C(O)OC(=O)C=C1CC1 | 27.6 |

---

| isomer | energy |
|---|---|
| C=C=C/C=N/OCCC | 0.0 |
| CC#C/C=N/OCCC | 0.2 |
| C=C=C=CNOCCC | 22.5 |

---

| isomer | energy |
|---|---|
| COC(F)(SC)C(=O)CS | 0.0 |
| CO[C@](F)(SC)[C@@]1(O)CS1 | 6.2 |
| COC(F)(SC)/C(O)=C/S | 6.3 |
| CO[C@](F)(SC)[C@]1(O)CS1 | 8.2 |